Loss of hydrogen bromide, calculated barrier (gas phase, no zero-point energy; closed-shell steps only; machine-learned potential, ±3 kJ/mol)

barrier in kJ/mol
C[C@H](O)C[C@H](C)/C=C(/O)Br>>Br.C[C@H](O)C[C@H](C)C=C=O  184
C[C@H]1C[C@@H]2C[C@H]1[C@](Cl)(Br)C2>>Br.C[C@H]1C[C@H]2C=C(Cl)[C@@H]1C2  200
C=C(Br)COC(OS)C(C)C>>Br.C#CCOC(OS)C(C)C  294
CC1=NCOC(C)(Br)O1>>Br.C=C1OCN=C(C)O1  136
C=N[C@]1(Br)C[C@H](C)ON1C>>Br.C=NC1=CC(C)ON1C  112
CC(C)(Br)C(C)(O)OCO>>Br.CC(=O)C(C)(C)OCO  192